Hydrogen shift, calculated reaction energy and barrier (gas phase, electronic energies; closed-shell steps only; from a machine-learned potential)

(reaction energy, barrier; kcal/mol)
CCC1=CCNNC1=O>>CCC1=C([O-])[NH+]=NCC1  35.3 ± 2.1  60.4 ± 0.7
CN1C=CCC=C1Br>>C[NH+]1C=C[CH-]C=C1Br  39.6 ± 0.6  54.7 ± 0.6
N/C=C1/CNC=C(S)C(=O)O1>>[NH2+]=CC1CN=CC(S)=C([O-])O1  43.1 ± 0.8  71.7 ± 0.8
CCC1=CCNNC1=O>>CCC1=C([O-])[NH2+]NC=C1  36.7 ± 0.6  59.9 ± 0.6
Cc1nocc1OC#N>>C=C1[N-]OC=C1OC#[NH+]  61.3 ± 2.1  77.9 ± 2.1
OCPC1CCNC1>>OCPC1[CH-]C[NH2+]C1  69.9 ± 0.6  80.2 ± 0.6
Nc1ccc(CS(=O)(=O)Cl)cc1>>N=C1C=CC(CS(=O)(=O)Cl)=CC1  28.9 ± 0.8  81.4 ± 0.8
Cl[C@H]1OBC[C@H]2CCN21>>ClC1O[BH-]=CC2CC[NH+]21  38.2 ± 0.6  60.7 ± 0.6
O=C1PCC=C2CCN12>>[O-]C1=PCCC2=[N+]1CC2  24.8 ± 0.6  44.2 ± 0.6
CCC1C[SiH2]CN1>>CCC1C[SiH-]C[NH2+]1  41.1 ± 0.5  60.3 ± 0.5
F[C@H]1O[C@@]2(Cl)CC[C@@H]1CC2=S>>FC1=[O+][C@@]2(Cl)CC[C@@H]1C[C@@H]2[S-]  54.6 ± 2.1  60.1 ± 0.9
Cl[C@H]1OBC[C@H]2CCN21>>ClC1=[N+]2CCC2C[BH2-]O1  16.5 ± 0.6  56.1 ± 0.6